Calculated start, saddle point and product (gas phase, no zero-point energy; machine-learned potential, ±0.6 kcal/mol)

CC(CO)CC(C)(S)S → CC(=S)CC(C)CO.S (loss of hydrogen sulfide)

Reactant (Å):
C -0.266 2.365 -0.060
C 0.319 1.006 0.310
C 1.835 1.026 0.217
O 2.195 1.322 -1.129
C -0.280 -0.116 -0.555
C -0.869 -1.314 0.197
C -1.357 -2.357 -0.801
S -2.259 -0.677 1.198
S 0.363 -2.178 1.237
H 0.165 3.155 0.556
H -0.059 2.597 -1.103
H -1.346 2.368 0.088
H 0.074 0.811 1.357
H 2.231 1.790 0.894
H 2.236 0.053 0.515
H 3.145 1.234 -1.213
H -1.084 0.290 -1.175
H 0.476 -0.498 -1.242
H -1.827 -3.196 -0.293
H -0.518 -2.731 -1.391
H -2.085 -1.904 -1.473
H -2.548 -1.842 1.789
H 0.499 -1.221 2.161

Transition state (Å), 45 kcal/mol above it:
C -0.196 2.383 -0.126
C 0.363 1.023 0.278
C 1.880 1.010 0.177
O 2.236 1.296 -1.174
C -0.259 -0.100 -0.563
C -0.643 -1.380 0.171
C -1.326 -2.366 -0.756
S -2.032 -0.745 1.490
S 0.539 -2.074 1.300
H 0.250 3.180 0.469
H 0.017 2.587 -1.174
H -1.277 2.417 0.017
H 0.142 0.849 1.336
H 2.294 1.772 0.845
H 2.249 0.031 0.481
H 3.162 1.082 -1.289
H -1.138 0.273 -1.095
H 0.457 -0.408 -1.330
H -1.691 -3.232 -0.206
H -0.571 -2.717 -1.459
H -2.139 -1.908 -1.321
H -2.428 -1.998 1.754
H -0.842 -0.992 2.258

Product (Å), at 9 kcal/mol:
C -0.353 2.187 -0.103
C 0.195 0.813 0.260
C 1.666 0.687 -0.096
O 1.796 0.752 -1.513
C -0.651 -0.285 -0.406
C -0.186 -1.669 -0.041
C 0.464 -2.448 -1.140
S -2.861 0.636 2.644
S -0.362 -2.268 1.462
H 0.217 2.972 0.397
H -0.289 2.354 -1.176
H -1.394 2.275 0.202
H 0.124 0.669 1.342
H 2.221 1.500 0.380
H 2.065 -0.261 0.280
H 2.726 0.812 -1.730
H -1.682 -0.156 -0.075
H -0.611 -0.152 -1.486
H 0.872 -3.388 -0.785
H 1.238 -1.834 -1.607
H -0.282 -2.642 -1.915
H -3.891 -0.213 2.717
H -1.979 -0.361 2.471

Bond lengths, start to saddle to product (Å; atoms in order): C6–S8 1.83, 2.02, 4.44; S9–H23 1.34, 2.00, 2.70; S8–H23 2.97, 1.44, 1.34